Computed activation energies (electronic energies, gas phase)

**CC(=O)CCOS(C)(=O)=O**

| product | barrier (eV) | kind |
|---|---|---|
| C=CC(C)=O.CS(=O)(=O)O | 1.72 ± 0.03 |  |
| C/C(O)=C\COS(C)(=O)=O | 2.91 ± 0.03 | [1,3] hydrogen shift |
| C=S(=O)(O)OCCC(C)=O | 3.01 ± 0.03 | [1,3] hydrogen shift |
| C=COS(C)(=O)=O.CC=O | 3.79 ± 0.03 | loss of acetaldehyde |
| C.CS(=O)(=O)OCC=C=O | 4.06 ± 0.03 | loss of methane |
| C=C=O.CCOS(C)(=O)=O | 4.07 ± 0.03 | loss of ketene |
| CC(=O)CC=O.C[SH](=O)=O | 4.35 ± 0.03 |  |

**Oc1ccnc(O)c1**

| product | barrier (eV) | kind |
|---|---|---|
| O=c1cc(O)cc[nH]1 | 1.60 ± 0.02 | hydrogen shift |
| O=C1C=CN=C(O)C1 | 3.01 ± 0.02 | hydrogen shift |
| O=C1C=C(O)N=CC1 | 3.09 ± 0.02 | [1,3] hydrogen shift |

**COCSC(Br)Br**

| product | barrier (eV) | kind |
|---|---|---|
| COCBr.S=CBr | 2.33 ± 0.02 |  |
| C=S.COC(Br)Br | 3.70 ± 0.02 |  |
| C.O=CSC(Br)Br | 3.95 ± 0.09 | loss of methane |